Easiest reactions found, calculated (gas phase, electronic energies; products apart; machine-learned potential, ±3 kJ/mol)

CNC1=C=C(C)OCC1

| product | reaction energy (kJ/mol) | barrier (kJ/mol) | kind |
|---|---|---|---|
| C/N=C1/C=C(C)OCC1 | -163 | 114 | [1,3] hydrogen shift |
| C=C.CNC#CC(C)=O | 58 | 196 | retro-[4+2] cycloaddition |